Isomers, calculated energies in kcal/mol (gas phase, electronic energies; best shapes found; machine-learned potential, ±0.6 kcal/mol)

| isomer | energy |
|---|---|
| N=C1C(=S)C(S)=C1O | 0 |
| N=C=C(O)C(=S)C=S | 15 |
| N=C=C(O)C(S)=C=S | 30 |

| isomer | energy |
|---|---|
| NC1/C=C/C=C\SCC1 | 0 |
| C=C/C(N)=C\[C@@H]1C[C@@H]1S | 7 |
| C=CC(N)/C=C/CC=S | 8 |
| C=C[C@@]1(N)C[C@@H]1CC=S | 12 |
| C=[C-]C([NH3+])/C=C/CC=S | 77 |